Computed reactions, easiest found (electronic energies, gas phase; reactants and products apart; closed-shell steps only)

C=C=C1SCC(NC)S1

| product | reaction energy (kcal/mol) | barrier (kcal/mol) | kind |
|---|---|---|---|
| C=CC(=S)SC/C=N/C | -7 ± 1 | 41 ± 1 |  |
| C=C=C1SC=CS1.CN | 20 ± 1 | 67 ± 1 | loss of methylamine |
| C=C(C)C(=S)SCC=N | -13 ± 1 | 89 ± 2 |  |
| C=C=C(SC)S/C=N/C | 17 ± 1 | 105 ± 1 |  |

C=C1N(N)P1C

| product | reaction energy (kcal/mol) | barrier (kcal/mol) | kind |
|---|---|---|---|
| C=P/C(C)=N/N | -17 ± 1 | 49 ± 2 |  |

CC(=O)[SH+]CCc1ccccc1

| product | reaction energy (kcal/mol) | barrier (kcal/mol) | kind |
|---|---|---|---|
| C/C(O)=[S+]\CCc1ccccc1 | -9 ± 1 | 37 ± 1 | [1,3] hydrogen shift |

CN(C=C=N)C(=S)S

| product | reaction energy (kcal/mol) | barrier (kcal/mol) | kind |
|---|---|---|---|
| C[N+]([CH-]C#N)=C(S)S | 11 ± 1 | 22 ± 1 | [1,6] hydrogen shift |
| C/[N+](=C/C=N)C(=S)[S-] | 1 ± 1 | 31 ± 1 | [1,5] hydrogen shift |
| CN1CC(=N)SC1=S | -37 ± 1 | 36 ± 1 |  |
| CN(C(=S)S)C1C=N1 | 12 ± 1 | 62 ± 1 |  |

CC(/C=C/N)C(=O)NO

| product | reaction energy (kcal/mol) | barrier (kcal/mol) | kind |
|---|---|---|---|
| C[C@H]1C[C@H](N)N(O)C1=O | -17 ± 1 | 44 ± 1 |  |
| C[C@H]1C[C@H](N)ONC1=O | -11 ± 1 | 45 ± 1 |  |
| C[C@H]1C(=O)N(O)[C@@H]1CN | 8 ± 1 | 61 ± 1 |  |
| C[C@H]1C(=O)NO[C@H]1CN | -2 ± 1 | 61 ± 1 |  |
| CC(/C=C/N)=C(\O)NO | 20 ± 1 | 71 ± 1 | [1,3] hydrogen shift |

O=C1[C@@H]2C[C@H]12.O=NC(=O)Cl

| product | reaction energy (kcal/mol) | barrier (kcal/mol) | kind |
|---|---|---|---|
| O=C1ON(C(=O)Cl)[C@H]2C[C@@H]12 | -80 ± 1 | 27 ± 1 |  |
| O=N[C@](O)(Cl)OC1=C2C[C@H]21 | 29 ± 1 | 36 ± 1 | addition |
| O=C1C2C[N+]([O-])(C(=O)Cl)C12 | -2 ± 1 | 53 ± 1 |  |